Ring opening: 12 computed examples (electronic energies, gas phase)

barrier, reaction energy in kJ/mol
CNN1CC=C1S → C=C/C(S)=N/NC: 74 ± 2, -112 ± 2
CON(C)P1C=CC1 → C=C/C=P/N(C)OC: 82 ± 3, 4 ± 2
CON1CC(C)=C1F → C=C(C)/C(F)=N/OC: 83 ± 2, -111 ± 2
CC1([SiH3])C=NC1=O → C/C([SiH3])=C/N=C=O: 83 ± 2, -89 ± 2
CCC1(C)N=C=C(F)N1 → CC/C(C)=[NH+]\[C-](F)C#N: 108 ± 3, -67 ± 3
CC1NS1 → C/C=[NH+]/[S-]: 111 ± 1, -4 ± 1
CS/C(=N\O)C1=CNC1C → C/C=C(C=N)\C(=N\O)SC: 113 ± 3, -59 ± 3
COC1(F)NCS1 → C=[NH+]C(F)([S-])OC: 144 ± 2, 90 ± 2
COC1=C=NC=CC1 → C=C/C=N\C#COC: 150 ± 2, 16 ± 2
CC=C=C1CC=C1F → C=CC(F)=C=C=CC: 151 ± 2, -6 ± 2
C1=NCC2C=C1OCC2 → C=N/C=C1\C=CCCO1: 163 ± 3, -193 ± 3
C[C@H]1N[C@]1(O)Br → C[CH-]/[NH+]=C(\O)Br: 201 ± 2, 109 ± 2